Calculated barriers (gas phase, no zero-point energy; relative to separate molecules; machine-learned potential)

{
 "reactant": "CCO[C@@H](Cl)/C=C\\[C@@H](Cl)Br",
 "reactions_kcal_mol": [
  {
   "product": "CCO/C(Cl)=C\\C=C\\Br.Cl",
   "barrier": 46.9,
   "error": 0.7,
   "type": "loss of hydrogen chloride"
  },
  {
   "product": "CCOC=C=CC(Cl)Br.Cl",
   "barrier": 52.1,
   "error": 0.7,
   "type": "loss of hydrogen chloride"
  },
  {
   "product": "CC=O.Cl/C=C/CC(Cl)Br",
   "barrier": 53.8,
   "error": 0.7,
   "type": "loss of acetaldehyde"
  },
  {
   "product": "CCOC(Cl)C=C=CBr.Cl",
   "barrier": 70.4,
   "error": 2.1,
   "type": "loss of hydrogen chloride"
  }
 ]
}


{
 "reactant": "C=C/N=C/CO.N[C@@H]1C(S)[C@H]1N",
 "reactions_kcal_mol": [
  {
   "product": "C/C=N/[C@@H](CO)N[C@H]1[C@H](N)[C@@H]1S",
   "barrier": 48.3,
   "error": 0.8,
   "type": "addition"
  },
  {
   "product": "C[C@@H](/N=C/CO)N[C@H]1[C@H](N)[C@@H]1S",
   "barrier": 57.8,
   "error": 0.8,
   "type": "addition"
  },
  {
   "product": "N[C@@H]1C(SCC/N=C/CO)[C@H]1N",
   "barrier": 58.1,
   "error": 0.8,
   "type": "addition"
  }
 ]
}


{
 "reactant": "C=CC(=C)C(C)CS",
 "reactions_kcal_mol": [
  {
   "product": "C=C[C@@]1(C)SC[C@@H]1C",
   "barrier": 41.3,
   "error": 2.1
  },
  {
   "product": "C=C1[C@@H](C)CS[C@@H]1C",
   "barrier": 45.1,
   "error": 2.1
  },
  {
   "product": "CC(CS)C1=CCC1",
   "barrier": 46.3,
   "error": 0.6,
   "type": "ring closure (ring of 4)"
  },
  {
   "product": "C=C[C@@H]1CSC[C@@H]1C",
   "barrier": 63.0,
   "error": 0.6
  },
  {
   "product": "C=CC(=C)CC.C=S",
   "barrier": 78.1,
   "error": 0.6
  }
 ]
}


{
 "reactant": "C=COC.[N-]=[N+]=CC(=O)O",
 "reactions_kcal_mol": [
  {
   "product": "CO[C@@H]1C[C@@H](C(=O)O)N=N1",
   "barrier": 21.8,
   "error": 0.7,
   "type": "[3+2] cycloaddition"
  },
  {
   "product": "COC(C)OC(=O)C=[N+]=[N-]",
   "barrier": 22.4,
   "error": 0.7,
   "type": "addition"
  },
  {
   "product": "CO[C@@H]1CN=N[C@H]1C(=O)O",
   "barrier": 22.4,
   "error": 0.7,
   "type": "[3+2] cycloaddition"
  },
  {
   "product": "CO[C@@H]1C[C@H](C(=O)O)N=N1",
   "barrier": 22.9,
   "error": 0.7,
   "type": "[3+2] cycloaddition"
  },
  {
   "product": "COC1CN1/N=C/C(=O)O",
   "barrier": 33.0,
   "error": 0.7,
   "type": "[2+1] cycloaddition"
  },
  {
   "product": "COC(C)N=[N+]=C=C([O-])O",
   "barrier": 39.6,
   "error": 0.7,
   "type": "addition"
  }
 ]
}


{
 "reactant": "C=C(NCO)C(N)=C=O",
 "reactions_kcal_mol": [
  {
   "product": "NC1=C(NCO)CC1=O",
   "barrier": 14.5,
   "error": 0.6,
   "type": "ring closure (ring of 4)"
  },
  {
   "product": "C=O.CC(=N)C(N)=C=O",
   "barrier": 30.9,
   "error": 0.6,
   "type": "loss of formaldehyde"
  },
  {
   "product": "C=C(N)C(N)=C=O.C=O",
   "barrier": 47.4,
   "error": 0.7,
   "type": "loss of formaldehyde"
  },
  {
   "product": "[NH3+]C1=C([O-])C/C1=N\\CO",
   "barrier": 52.6,
   "error": 0.6
  },
  {
   "product": "C=NC(=C)C(N)=C=O.O",
   "barrier": 61.0,
   "error": 0.7,
   "type": "loss of water"
  },
  {
   "product": "C=C1C(N)C(=O)N1CO",
   "barrier": 68.6,
   "error": 0.6
  }
 ]
}


{
 "reactant": "CN=[N+]=[N-].CS(=O)(=O)C=[N+]=[N-]",
 "reactions_kcal_mol": [
  {
   "product": "C/N=N/N=C\\S(C)(=O)=O.N#N",
   "barrier": 31.7,
   "error": 0.8,
   "type": "substitution at carbon"
  },
  {
   "product": "CN1N=NOS1(C)(=O)C=[N+]=[N-]",
   "barrier": 58.8,
   "error": 0.8,
   "type": "[3+2] cycloaddition"
  },
  {
   "product": "CN(N=[N+]=[N-])/N=C\\S(C)(=O)=O",
   "barrier": 79.8,
   "error": 2.1
  }
 ]
}